Lowest calculated barriers found (electronic energies, gas phase; reactants and products apart; closed-shell steps only; ±2 kJ/mol)

Reactant: C/[O+]=C(\O)CSC
Product: COC(=O)C[SH+]C
Barrier: 24 kJ/mol
Reaction energy: +13 kJ/mol

Reactant: C/[O+]=C(\O)CSC
Product: C[OH+]C(=O)CSC
Barrier: 239 kJ/mol
Reaction energy: +87 kJ/mol

Reactant: CCCC(C)C(C)(C)CO
Product: C=C(C)C(C)CCC.CO
Barrier: 476 kJ/mol
Reaction energy: +95 kJ/mol

Reactant: CBOC.SCC1BO1
Product: CBC(CS)OBOC
Barrier: 46 kJ/mol
Reaction energy: -132 kJ/mol